Isomers by computed energy, kcal/mol (gas phase, electronic energies; best shapes found)

| isomer | energy |
|---|---|
| C/C=C/c1ccc(S)cc1 | 0 |
| C=CCc1ccc(S)cc1 | 5 ± 1 |
| Sc1ccc(C2CC2)cc1 | 10 ± 1 |
| C1=C[C@@H]2S[C@@H]2C=C1C1CC1 | 36 ± 1 |
| S[C@H]1C=C[C@@]2(C=C1)[C@@H]1C[C@@H]12 | 62 ± 1 |

| isomer | energy |
|---|---|
| CCO/C(C)=C(/Br)CO | 0 |
| CCO/C(CO)=C(\C)Br | 1 ± 1 |
| CCO[C@@](C)(Br)[C@H]1CO1 | 8 ± 1 |

| isomer | energy |
|---|---|
| CCC1(C)OCC(C)=C1C | 0 |
| CC[C@@]12C[C@]1(C)[C@@H](C)CO2 | 14 ± 1 |
| C/C=C(C)/C(C)=C(/C)CO | 18 ± 1 |
| C=C(CC)/C(C)=C(/C)CO | 19 ± 1 |
| CCC1(C)[OH+]C=C(C)[C-]1C | 74 ± 1 |

| isomer | energy |
|---|---|
| C/C=C/C(=O)COC(=O)OCl | 0 |
| C/C=C/C(O)=C\OC(=O)OCl | 11 ± 1 |
| C/C=C/C1=COC(O)(OCl)O1 | 15 ± 1 |
| CC=C=C(O)COC(=O)OCl | 26 ± 1 |
| CC1C=C(COC(=O)OCl)O1 | 26 ± 1 |
| CC=C=C1COC(O)(OCl)O1 | 33 ± 1 |
| C[C@@H]1C=C2CO[C@@](OCl)(O2)O1 | 45 ± 1 |

| isomer | energy |
|---|---|
| COn1ccc(=O)cc1C | 0 |
| C=COC#C/C(C)=N/OC | 67 ± 1 |
| CON1CC2C(=O)C2=C1C | 68 ± 1 |
| CON1CC2OC2=C=C1C | 106 ± 1 |

| isomer | energy |
|---|---|
| CCC(C=O)C(=N)F | 0 |
| N=C1[C@H](F)CC[C@@H]1O | 0 |
| CCC(F)C(=N)C=O | 6 ± 1 |

| isomer | energy |
|---|---|
| CN1C=NN=CN1P | 0 |
| PN1C=NN=CCN1 | 5 ± 1 |
| C=N/N=C/C/N=N/P | 14 ± 1 |
| C=N/N=C\C/N=N\P | 19 ± 1 |
| PN1CN=NC2CN21 | 26 ± 1 |
| PN1CN=[N+]=CC[N-]1 | 51 ± 2 |
| [PH-]N1C[NH+]=NC2CN21 | 53 ± 2 |
| [PH-]N1CN=[NH+]C2CN21 | 55 ± 2 |
| [PH-]N1CN=NC2C[NH+]21 | 68 ± 1 |

| isomer | energy |
|---|---|
| CC=C=CNC | 0 |
| CCC#CNC | 3 ± 1 |
| C/C=C\[C]NC | 13 ± 1 |

| isomer | energy |
|---|---|
| N#CC1CCOCC1 | 0 |
| C[C@@H]1OCC[C@H]1C#N | 0 |
| CCC(C#N)CC=O | 2 ± 1 |
| C=CC(C#N)CCO | 14 ± 1 |
| [C-]#[N+]C1CCCOC1 | 22 ± 1 |
| [C]1N[C@@H]2C[C@H]1CCO2 | 41 ± 1 |
| N=C1[C@H]2CCOC[C@@H]12 | 42 ± 1 |
| C=COCCC=C=N | 44 ± 1 |
| N#CC1C[CH-][OH+]CC1 | 82 ± 1 |

| isomer | energy |
|---|---|
| CC1=C(Br)CCNC1 | 0 |
| C/C(Br)=C1/CCNC1 | 4 ± 1 |
| C=C(CC=N)C(C)Br | 10 ± 1 |
| C=C(Br)C(=C)CCN | 17 ± 1 |
| C=NCC(=C)C(C)Br | 18 ± 1 |
| C[C@@H](Br)[C@]12CCN1C2 | 32 ± 1 |
| C/C(Br)=C1/[CH-]C[NH2+]C1 | 61 ± 1 |